Calculated reactions, lowest barriers found (electronic energies, gas phase; relative to separate molecules; products apart, ions in contact; closed-shell steps only)

product, barrier, reaction energy (kJ/mol)

Start: CC(C)=NC1CNC1
C=C(C)NC1CNC1	280 ± 2	12 ± 2

* * *

Start: O=C1[C@H](Cl)C[C@@](O)(S)[C@]12CN2
O.O=C1[C@H](Cl)CC(=S)[C@]12CN2	176 ± 3	54 ± 3
O=C1C[C@@H](Cl)C(=O)[C@@]12CN2.S	204 ± 3	52 ± 3
O[C@]12C[C@@H](Cl)[C@](O)(S1)[C@@]21CN1	247 ± 4	75 ± 3
O=C(S)CC(Cl)/C(O)=C1/CN1	255 ± 3	97 ± 3
O[C@@]1(S)C[C@@H](Cl)[C@]2(O)N3C[C@]312	257 ± 3	144 ± 3
Cl.O=C1C=C[C@@](O)(S)[C@]12CN2	283 ± 3	67 ± 3
O[C@@]12O[C@@](S)(C[C@H]1Cl)[C@]21CN1	335 ± 3	127 ± 3

* * *

Start: C/C=C1\CN1SC(C)=O
C=C/C(C)=N\SC(C)=O	183 ± 9	-138 ± 3
CC=C=NCOC(C)=S	231 ± 3	-53 ± 3
C/C=C1C=N\1.CC(O)=S	232 ± 3	92 ± 3
C=C(O)SN1C/C1=C\C	294 ± 3	70 ± 3

* * *

Start: C=C[C@H](O)[C@@H](C=O)/N=N\C
C=C[C@H](O)[C@H]1[C@H](O)N1N=C	175 ± 3	42 ± 3
C=CC(O)C1=NN(C)OC1	240 ± 3	47 ± 3
C=CC(O)/C=N/N=C.C=O	263 ± 3	52 ± 3

* * *

Start: CCC(P)(Cl)CN
CCC1(P)C[NH2+]1.[Cl-]	179 ± 2	175 ± 2
CCC(=P)CN.Cl	207 ± 2	71 ± 2
C/C=C(/P)CN.Cl	216 ± 2	79 ± 2
CC(P)(CN)CCl	292 ± 2	8 ± 2

* * *

Start: C#COC(C)(C)/C(C)=C\O
C#CO.CC(C)=C(C)C=O	96 ± 2	37 ± 2
C=C(C)/C(C)=C\O.C=C=O	107 ± 2	-67 ± 2
C#COC(C)(C)C(C)C=O	280 ± 2	-27 ± 2

* * *

Start: C1CC2N=C2N1.N#CCC1=CNO1
N=C(CC1=CNO1)N1CCC2N=C21	233 ± 4	-55 ± 4

* * *

Start: C[C@H]1C2=C(C2=O)[C@]1(C)Cl
C/C=C1\C(=O)\C1=C(\C)Cl	134 ± 3	-143 ± 3
C[C@H]1C(=C=C=O)[C@]1(C)Cl	143 ± 3	-134 ± 3